Calculated reaction path (gas phase, no zero-point energy; from a machine-learned potential, ±2 kJ/mol)

C[C@H]1CCN(C)[C@@H]1N → CC1=CN(C)CC1.N (loss of ammonia)

Reactant (Å):
C -1.90 -1.28 -0.79
C -0.40 -1.07 -0.66
C 0.13 -0.06 -1.70
C 0.73 1.07 -0.88
N 0.00 0.98 0.38
C 0.52 1.83 1.43
C -0.04 -0.44 0.69
N 1.27 -0.95 1.13
H -2.16 -1.64 -1.78
H -2.42 -0.34 -0.62
H -2.27 -2.01 -0.06
H 0.11 -2.03 -0.76
H -0.69 0.31 -2.31
H 0.86 -0.51 -2.37
H 0.58 2.06 -1.33
H 1.81 0.92 -0.73
H -0.05 1.66 2.34
H 1.58 1.65 1.64
H 0.40 2.87 1.14
H -0.82 -0.60 1.44
H 1.47 -0.67 2.08
H 1.27 -1.96 1.12

Transition state (Å), 270 kJ/mol above it:
C -1.69 -1.72 -0.98
C -0.58 -0.75 -0.63
C -0.19 0.30 -1.67
C 0.55 1.33 -0.82
N -0.09 1.20 0.49
C 0.53 1.83 1.64
C -0.63 -0.00 0.59
N 1.49 -1.31 0.90
H -1.38 -2.36 -1.80
H -2.60 -1.21 -1.27
H -1.91 -2.37 -0.13
H 0.46 -1.29 -0.29
H -1.08 0.75 -2.12
H 0.44 -0.10 -2.46
H 0.48 2.36 -1.17
H 1.60 1.06 -0.69
H -0.14 1.77 2.49
H 1.45 1.27 1.86
H 0.74 2.87 1.42
H -1.03 -0.33 1.54
H 2.48 -1.42 1.10
H 1.07 -2.09 1.41

Product (Å), at 40 kJ/mol:
C -1.76 -1.73 -1.00
C -1.04 -0.48 -0.64
C -0.41 0.45 -1.65
C 0.36 1.41 -0.74
N -0.37 1.38 0.53
C 0.42 1.75 1.69
C -0.98 0.12 0.56
N 2.19 -1.41 0.78
H -1.11 -2.43 -1.53
H -2.60 -1.52 -1.68
H -2.16 -2.23 -0.12
H 1.22 -1.33 0.48
H -1.19 0.97 -2.21
H 0.24 -0.05 -2.36
H 0.42 2.43 -1.13
H 1.38 1.04 -0.58
H -0.18 1.64 2.59
H 1.33 1.13 1.79
H 0.71 2.79 1.60
H -1.41 -0.24 1.49
H 2.71 -1.77 -0.00
H 2.21 -2.13 1.50

Bond lengths, start to saddle to product (Å; atoms in order): C2–H12 1.09, 1.22, 2.66; C7–N8 1.47, 2.51, 3.52; N8–H12 2.46, 1.57, 1.01


C=C(C)C=C(S)S → CC(C)=CC(=S)S ([1,5] hydrogen shift)

Reactant (Å):
C 1.52 0.86 0.13
C 0.47 0.42 -0.58
C -0.06 1.17 -1.77
C -0.20 -0.85 -0.28
C -0.75 -1.22 0.89
S -1.68 -2.73 0.95
S -0.82 -0.32 2.39
H 1.93 0.29 0.95
H 2.00 1.80 -0.12
H -1.11 1.43 -1.61
H -0.01 0.55 -2.66
H 0.50 2.08 -1.94
H -0.31 -1.55 -1.11
H -1.19 -3.16 2.12
H -0.05 0.70 1.99

Transition state (Å), 79 kJ/mol above it:
C 1.15 1.03 0.46
C 0.45 0.35 -0.55
C 0.10 1.04 -1.83
C -0.13 -0.92 -0.32
C -0.59 -1.33 0.92
S -1.71 -2.68 0.89
S -0.33 -0.53 2.40
H 1.87 0.48 1.04
H 1.41 2.06 0.27
H -0.93 1.39 -1.81
H 0.18 0.34 -2.67
H 0.76 1.88 -2.03
H -0.52 -1.46 -1.18
H -1.75 -2.88 2.21
H 0.28 0.70 1.53

Product (Å), at -44 kJ/mol:
C 0.71 1.36 0.56
C 0.22 0.38 -0.46
C 0.36 0.82 -1.89
C -0.34 -0.82 -0.21
C -0.59 -1.45 1.08
S -1.55 -2.91 0.85
S -0.09 -0.96 2.56
H 1.59 0.97 1.08
H 0.98 2.30 0.08
H -0.20 1.75 -2.05
H 0.02 0.07 -2.59
H 1.41 1.05 -2.10
H -0.66 -1.40 -1.06
H -1.59 -3.24 2.15
H -0.03 1.54 1.33

Changing bonds at start, saddle and product (Å; atoms numbered as listed): S7–H15 1.34, 1.63, 2.79; C1–H15 2.44, 1.42, 1.09